Isomers by computed energy, kJ/mol (gas phase, electronic energies; best shapes found; from a machine-learned potential)

B/C=C1\C(CC)=C(F)CC1S < B/C=C(C=S)\C(CC)=C(/C)F < BC/C(C=S)=C(\CC)C(=C)F < B[C@@H]1/C(=C(\CC)C(=C)F)[C@@H]1S < BC1C=C1/C(CC)=C(/F)CS
0, 70 ± 3, 94 ± 3, 149 ± 3, 211 ± 3

C/C=P/OC(=S)C(C)O < C[C@@H]1O[C@@H](C)C(=S)OP1 < CC1=C(S)OPC(C)O1 < C=CC(=S)OPC(C)O < C/C=C(\S)OPC(C)=O < C[C@H](O[C@@H](C)C=S)P=O < C[C@@H]1O[C@@H](C)C(=[SH+])O[P-]1
0, 8 ± 3, 16 ± 3, 21 ± 3, 28 ± 3, 60 ± 3, 157 ± 9

C=C=C(Br)CN=C < C=NCCC#CBr < BrC1=C=CCNC1
0, 22 ± 2, 28 ± 2

C=CCC(Cl)(Cl)C(=O)F < C=C(C)C(Cl)(Cl)C(=O)F < O=C(F)C(Cl)(Cl)C1CC1
0, 2 ± 3, 23 ± 3